Calculated reactions, lowest barriers found (gas phase, no zero-point energy; reactants and products apart; closed-shell steps only; machine-learned potential)

**C=CC(=O)OC.C=[O+][O-]**
→ COC(=O)C1CCOO1: barrier -4.1 ± 0.4 kcal/mol, reaction energy -62.4 ± 0.4 kcal/mol  ([3+2] cycloaddition)
→ COC(=O)C1COOC1: barrier -2.8 ± 0.4 kcal/mol, reaction energy -63.2 ± 0.4 kcal/mol  ([3+2] cycloaddition)
→ C=CC1(OC)OCOO1: barrier -0.4 ± 0.4 kcal/mol, reaction energy -37.2 ± 0.4 kcal/mol  ([3+2] cycloaddition)
→ C=CC1(OC)OO1.C=O: barrier 21.6 ± 0.4 kcal/mol, reaction energy -6.8 ± 0.4 kcal/mol

**NNC(O)NP**
→ NN.O=CNP: barrier 38.4 ± 0.4 kcal/mol, reaction energy 2.6 ± 0.4 kcal/mol
→ NN/C=N/P.O: barrier 46.4 ± 0.4 kcal/mol, reaction energy 6.0 ± 0.4 kcal/mol  (loss of water)
→ N/N=C/NP.O: barrier 48.3 ± 0.4 kcal/mol, reaction energy 5.4 ± 0.4 kcal/mol  (loss of water)
→ N=CNN.OP: barrier 58.2 ± 0.5 kcal/mol, reaction energy 5.9 ± 0.4 kcal/mol

**C=CC(=O)OC.FB(F)F**
→ C=CC(=O)F.COB(F)F: barrier 27.9 ± 0.7 kcal/mol, reaction energy 20.8 ± 0.7 kcal/mol
→ C=CC(=O)OB(F)F.CF: barrier 55.9 ± 0.7 kcal/mol, reaction energy 15.8 ± 0.7 kcal/mol
→ C=CC(=O)OCB(F)F.F: barrier 88.7 ± 0.7 kcal/mol, reaction energy 33.7 ± 0.7 kcal/mol

**C=C1NCON1.N=C(S)/C=C/N**
→ C=C1NOCN1C(N)/C=C(\N)S: barrier 10.9 ± 0.8 kcal/mol, reaction energy -12.3 ± 0.8 kcal/mol  (addition)
→ C[C@]1([C@H](C=N)C(=N)S)NCON1: barrier 22.3 ± 0.8 kcal/mol, reaction energy -21.2 ± 0.9 kcal/mol  (addition)
→ N[C@H]1C=C(S)NC[C@@]12NCON2: barrier 28.1 ± 0.9 kcal/mol, reaction energy -27.4 ± 0.8 kcal/mol  ([4+2] cycloaddition)

**N=N/C(C(=O)Cl)=C(/O)S**
→ N=N/C(C(=O)S)=C(/O)Cl: barrier 7.0 ± 0.6 kcal/mol, reaction energy 3.8 ± 0.6 kcal/mol  ([1,5] hydrogen shift)
→ O=C(Cl)C1=NNC1(O)S: barrier 37.0 ± 0.6 kcal/mol, reaction energy 19.2 ± 0.6 kcal/mol  (ring closure (ring of 4))
→ Cl.N=NC(=C=O)C(O)=S: barrier 48.5 ± 0.6 kcal/mol, reaction energy 20.9 ± 0.6 kcal/mol  (loss of hydrogen chloride)

**CN=[N+]=[N-].COC(=O)/C=C/CO**
→ COC(=O)[C@H]1N=NN(C)[C@@H]1CO: barrier 15.9 ± 0.8 kcal/mol, reaction energy -27.2 ± 0.9 kcal/mol  ([3+2] cycloaddition)
→ COC(=O)[C@H]1[C@H](CO)N1C.N#N: barrier 41.2 ± 2.2 kcal/mol, reaction energy -56.6 ± 0.8 kcal/mol

**C/C=C/C(C)CCl**
→ C=C(C)/C=C/C.Cl: barrier 59.3 ± 0.5 kcal/mol, reaction energy 13.2 ± 0.5 kcal/mol  (loss of hydrogen chloride)
→ C/C=C/C(Cl)CC: barrier 70.1 ± 0.5 kcal/mol, reaction energy -1.1 ± 0.5 kcal/mol
→ CC[C@H]1[C@@H](C)[C@@H]1Cl: barrier 78.9 ± 2.1 kcal/mol, reaction energy 8.8 ± 0.5 kcal/mol
→ C/C=C/Cl.C=CC: barrier 79.8 ± 2.1 kcal/mol, reaction energy 26.0 ± 0.5 kcal/mol  (loss of propene)

**C=COC.COC(=O)/C=C/P(C)C**
→ CO/C=C\O/C(=C\CP(C)C)OC: barrier 73.0 ± 0.9 kcal/mol, reaction energy 17.9 ± 0.9 kcal/mol  (addition)

**COC1NC(=C(/C)O)/C1=C/N**
→ CO/C=C(C=[NH2+])/C([NH-])=C(\C)O: barrier 39.9 ± 2.1 kcal/mol, reaction energy 17.9 ± 2.1 kcal/mol  (ring opening)

**C=NC(C)(F)SCC**
→ C/N=C(/C)F.CC=S: barrier 37.8 ± 0.6 kcal/mol, reaction energy 15.5 ± 0.6 kcal/mol
→ C=NC(=C)SCC.F: barrier 41.1 ± 0.6 kcal/mol, reaction energy 16.5 ± 0.6 kcal/mol  (loss of hydrogen fluoride)
→ C=C.C=NC(C)(F)S: barrier 76.3 ± 0.6 kcal/mol, reaction energy 26.2 ± 0.6 kcal/mol  (loss of ethylene)
→ C[C@H]1CN[C@@](C)(F)S1: barrier 78.9 ± 0.6 kcal/mol, reaction energy -19.8 ± 0.6 kcal/mol

**ClC1NN1.S=C1C=NC1**
→ [S-]C1([NH+]2NC2Cl)C=NC1: barrier 17.5 ± 0.7 kcal/mol, reaction energy 1.8 ± 0.7 kcal/mol  (addition)

**C=C1SN1C(C)(C)C**
→ C=C=[N+]([S-])C(C)(C)C: barrier 26.4 ± 0.6 kcal/mol, reaction energy 10.4 ± 0.6 kcal/mol  (ring opening)
→ CC(C)(C)/N=C1/CS1: barrier 27.3 ± 2.1 kcal/mol, reaction energy -19.1 ± 0.6 kcal/mol  ([1,3] shift of a group)
→ C=C(C)C.CC1=NS1: barrier 48.5 ± 0.6 kcal/mol, reaction energy 13.4 ± 0.6 kcal/mol
→ C=C([S-])[N+](C)=C(C)C: barrier 54.2 ± 0.6 kcal/mol, reaction energy -5.5 ± 0.6 kcal/mol